Calculated reactions (electronic energies, gas phase; relative to separate molecules; ±0.6 kcal/mol)

CSC(=O)CCC#N.N

| product | barrier (kcal/mol) |
|---|---|
| CS.N#CCCC(N)=O | 33.2 |
| CSC(N)(O)CCC#N | 35.8 |
| CSC(=O)CCC(=N)N | 55.5 |